Calculated reaction energies (electronic energies, gas phase; relative to separate molecules; from a machine-learned potential, ±0.9 kcal/mol)

C=P.CC(=N)c1ccc(C#N)cc1
1. CC(=N)C1=C[C@@H]2CP[C@H]1C=C2C#N; ΔE = -11.9 kcal/mol
2. CC(=N)C1=C[C@@H]2PC[C@H]1C=C2C#N; ΔE = -11.8 kcal/mol
3. CC(=N)C1=CC2CPN=C=C2C=C1; ΔE = 23.0 kcal/mol